Loss of hydrogen chloride, calculated (gas phase, electronic energies; products apart; closed-shell steps only; ±0.6 kcal/mol)

barrier, reaction energy in kcal/mol
- N=C1C=CCC1(O)Cl → Cl.N=C1C=CCC1=O: 39, 9
- C/C(N)=C(/C=N)CCl → C=C(N)C(=C)C=N.Cl: 39, 28
- C/C(N)=C(/C=N)CCl → C=C(C=N)C(C)=N.Cl: 41, 24
- CPC(=O)C(O)Cl → CPC(=O)C=O.Cl: 44, 15
- CSS[C@@H]1C[C@@H](Cl)S1 → CSSC1C=CS1.Cl: 52, 22
- C[C@@H]1C[C@@H]([C@@H](C)S)C[C@@H]1Cl → C[C@H]1C=C[C@H]([C@@H](C)S)C1.Cl: 59, 19